Lowest calculated barriers found (gas phase, no zero-point energy; closed-shell steps only)

**C=C(NC)SC**

| product | barrier (kcal/mol) | reaction energy (kcal/mol) |
|---|---|---|
| C/N=C(/C)SC | 56 ± 1 | -7 ± 1 |
| C=C([N-]C)[SH+]C | 60 ± 1 | 55 ± 1 |
| CCC(=S)NC | 71 ± 2 | -20 ± 1 |